Isomers, calculated energies in kJ/mol (gas phase, no zero-point energy; best shapes found; from a machine-learned potential, ±2 kJ/mol)

isomer,energy
CC(=O)CC(=N)F,0
C=C(F)/N=C(/C)O,35
C=C(F)/N=C(\C)O,38
CC1(O)CC(F)=N1,80

---

isomer,energy
C=CC1(CBr)CCNC1,0
C=NCC/C=C(/C)CBr,30
C=CC(C)(CBr)CN=C,42